Calculated relative energies of isomers, kcal/mol (gas phase, electronic energies; best shapes found; machine-learned potential)

C=NSNC(=O)C=O  0.0
N=C1OC[NH+]([S-])C1=O  15.0 ± 2.1
N=C(C=O)OCN=S  24.7 ± 2.1

C=CC(N=C)C(C)=O  0.0
C=C(/C=C/C)OC=N  0.5 ± 0.6
C=CC1NCOC1=C  2.5 ± 0.6
C=CC(N=C)C(=C)O  10.4 ± 0.6
C1N[C@@H]2[C@H]3CC[C@]32O1  22.6 ± 0.6
C#CC(C=C)NCO  31.8 ± 0.6

CC1=C(Cl)C=CC1Cl  0.0
CC1C=CC(Cl)=C1Cl  0.9 ± 0.6
CC1(Cl)C=CC=C1Cl  1.9 ± 0.6
CC1=CC=CC1(Cl)Cl  3.5 ± 0.6
Cl[C@@H]1C=C[C@H]2C[C@@]12Cl  13.5 ± 0.6

CNC(=N)C(C)=O  0.0
COC(C)NC#N  17.7 ± 0.5
COC1(C)N=C1N  39.8 ± 0.5
COC1(C)NC1=N  47.9 ± 0.5